Calculated relative energies of isomers, kcal/mol (gas phase, no zero-point energy; best shapes found; ±0.6 kcal/mol)

N=COC=C=CN  0.0
N=CC(O)C#CN  2.9
NC#C[C@H]1O[C@H]1N  13.3

NC(=S)C1(N)C=CC[SiH2]1  0.0
NC(=S)[C@]12N[C@H]1CC[SiH2]2  7.2
C=CC[SiH2]C(=N)C(N)=S  11.0
N=C(S)C1(N)C=CC[SiH2]1  13.4
N[C@]12C=CC[Si@H]1[NH2+][C@H]2[S-]  24.4
NC(=S)C1([NH3+])C=C[CH-][SiH2]1  41.7